Isomers by computed energy, kcal/mol (gas phase, no zero-point energy; best shapes found; ±0.6 kcal/mol)

isomer,energy
C/C=C(/C)C(C)B(C)O,0.0
CC[C@@]1(C)CB(O)[C@@H]1C,7.3
CC/C=C(/C)C(C)BO,11.9

---

isomer,energy
CC(C(=O)[O-])N(C)C,0.0
C/C(=C(/[O-])O)N(C)C,25.7
C=CC([O-])(O)N(C)C,37.5

---

isomer,energy
O=C1OCCBS1,0.0
O=CSC1BOC1,19.7
O=C1OCC2[BH2-][S+]12,23.3
O=COCC1BS1,24.2
O=CC1[BH2-][S+]1C=O,43.2
BO[C@@]12OC[C@@H]1S2,49.9

---

isomer,energy
C=C(COC)C(=C)OC,0.0
COCC1=C(OC)CC1,4.1
CO[C@@]12CC[C@H]1COC2,10.0

---

isomer,energy
C=CC1=CCNC1,0.0
C#CC1CCNC1,17.4
C=C1[C@H]2CNC[C@@H]12,18.6
C=NCC1CC1=C,33.5
C=NCC1C=C1C,44.7

---

isomer,energy
C=C1OC(=O)C[C@@]12C[C@H]2N,0.0
CC(=O)C(/C=C/N)=C/C=O,4.1
C/C(O)=C(\C=C=O)CC=N,11.9
CC(=O)[C@@]1(C=C=O)C[C@H]1N,14.6

---

isomer,energy
C/C=N/C=C(/F)C(=O)F,0.0
C[C@@H]1N=C[C@]1(F)C(=O)F,7.8
CC1N=COC(F)=C1F,7.9

---

isomer,energy
CC(=O)C[SiH2]CCN,0.0
CC1(N)C[SiH2]CCO1,2.4
CC(=N)C[SiH2]CCO,9.1
C/C(N)=C\[SiH2]CCO,11.6

---

isomer,energy
O=C(O)C(=O)NNCS,0.0
O=C(O)C1(O)NNCS1,2.7
NNCSC(=O)C(=O)O,7.4

---

isomer,energy
CSCC(CO)C(=O)[O-],0.0
COC(=O)C(CO)C[S-],16.8
CSC/C(CO)=C(/[O-])O,21.2
CSC/C(CO)=C(\[O-])O,21.6
[CH2-]SCC(CO)C(=O)O,52.7